Computed reactions, easiest found (gas phase, electronic energies; products apart; ±0.5 kcal/mol)

reaction, barrier, reaction energy (kcal/mol)
C=C(C/N=N/[SiH3])OCC>>C=C.CC(=O)C/N=N/[SiH3]  49  8
CN(P)C1(O)CN1>>CN(P)C(=O)CN  29  -34
CN(P)C1(O)CN1>>CNP.O=C1CN1  41  19
CN(P)C1(O)CN1>>C/N=C(/O)CNP  44  -22
CN(P)C1(O)CN1>>CNC(=O)N(C)P  45  -42
CN(P)C1(O)CN1>>CN(P)C1=NC1.O  53  15
CN(P)C1(O)CN1>>CNP.OC1=NC1  61  27